Calculated reactions, lowest barriers found (gas phase, electronic energies; products apart; machine-learned potential, ±0.7 kcal/mol)

**CCN(OC)C1=CCC1**

| product | reaction energy (kcal/mol) | barrier (kcal/mol) | kind |
|---|---|---|---|
| C=O.CCN=C1CCC1 | -26.3 | 32.6 | loss of formaldehyde |
| C=CC(=C)N(CC)OC | -6.8 | 36.1 | ring opening |
| C/C=N\C1=CCC1.CO | -16.4 | 60.9 | loss of methanol |

**CC(F)(OC(Cl)(Br)Br)C(=O)Br**

| product | reaction energy (kcal/mol) | barrier (kcal/mol) | kind |
|---|---|---|---|
| CC(F)(Br)C(=O)Br.O=C(Cl)Br | -9.3 | 45.7 |  |
| C=C(F)C(=O)Br.OC(Cl)(Br)Br | +16.1 | 59.1 |  |
| C=C(OC(Cl)(Br)Br)C(=O)Br.F | +15.3 | 68.5 | loss of hydrogen fluoride |

**C=C1CN[C@H](S)[C@@H](CN)C1**

| product | reaction energy (kcal/mol) | barrier (kcal/mol) | kind |
|---|---|---|---|
| C=C1C[NH2+][C@H]([S-])[C@@H](CN)C1 | +11.5 | 30.2 | [1,3] hydrogen shift |
| C=C(C)CC(CN)C(=N)S | +4.3 | 69.2 |  |
| C=C(CCCN)CNC=S | +2.6 | 73.6 |  |
| N[C@H]1C[C@@H]2CN[C@H](S)[C@@H]1C2 | +72.4 | 119.5 |  |

**CO[C@H](CP)[C@@](C)(O)OC**

| product | reaction energy (kcal/mol) | barrier (kcal/mol) | kind |
|---|---|---|---|
| CO.COC(CP)C(C)=O | +10.5 | 42.4 | loss of methanol |
| C.COC(=O)C(CP)OC | -3.6 | 80.8 | loss of methane |